Computed reactions and their energies (gas phase, no zero-point energy; products apart; closed-shell steps only; ±0.5 kcal/mol)

reaction, reaction energy (kcal/mol)
C=Cc1ccc(CC#N)cc1>>C=Cc1ccc(C2C=N2)cc1  +41
COCc1ccc(O)cc1>>C=C1C=CC(O)=CC1.C=O  +39
COCc1ccc(O)cc1>>COCC1=CCC(=O)C=C1  +18
COCc1ccc(O)cc1>>OC1=CC2COCC2=CC1  +16